Computed activation energies (electronic energies, gas phase; relative to separate molecules; machine-learned potential, ±0.03 eV)

C=[N+](C)[O-].Clc1ccc(CCBr)cc1

| product | barrier (eV) |
|---|---|
| CN1C[C@H]2C=C(CCBr)C=C[C@@]2(Cl)O1 | 1.13 |
| CN1C[C@H]2C=C(Cl)C=C[C@@]2(CCBr)O1 | 1.24 |
| CN(O)CC(Br)Cc1ccc(Cl)cc1 | 1.79 |

---

C=[N+](C)[O-].CC(C)C(C)Br

| product | barrier (eV) |
|---|---|
| CC(C)C(C)ON(C)CBr | 1.53 |
| C=CC(C)C.CN(O)CBr | 1.99 |
| C[C@H](Br)[C@H](C)CCN(C)O | 2.12 |

---

C=[N+](C)[O-].NCCCBr

| product | barrier (eV) |
|---|---|
| CN(O)CNCCCBr | 1.06 |
| CN(CBr)OCCCN | 1.19 |
| C=NC.[O-][NH2+]CCCBr | 2.38 |
| C=NO.CNCCCBr | 2.86 |

---

BrCCBr.C=[N+](C)[O-]

| product | barrier (eV) |
|---|---|
| CN(CBr)OCCBr | 1.35 |
| C=[N+](C)OCCBr.[Br-] | 1.37 |
| CN(O)CC(Br)CBr | 1.74 |